Calculated reaction energies (gas phase, no zero-point energy; relative to separate molecules; from a machine-learned potential, ±0.8 kcal/mol)

# C[O+](Cc1cccs1)C(C)(C)C

| product | reaction energy (kcal/mol) | kind |
|---|---|---|
| CC(C)C[O+](C)Cc1cccs1 | 4.4 |  |
| C=C1CC=C[S+]1COC(C)(C)C | 8.4 |  |


# C1=CC2=C(N1)N2.O=C1N2CC12Br

| product | reaction energy (kcal/mol) | kind |
|---|---|---|
| Br[C@]12CN=C1O[C@]13NC=C[C@@]12N3 | -82.6 |  |
| OC1=NC[C@]1(Br)[C@@H]1C=C2NC2=N1 | -29.2 |  |